Calculated reaction energies (gas phase, no zero-point energy; reactants and products apart; from a machine-learned potential, ±0.7 kcal/mol)

CS[C:1](CC(F)(F)F)=[O:2].[BrH:3] → CS[C:1](CC(F)(F)F)([OH:2])[Br:3] (addition): broken Br3-H4; formed C1-Br3, O2-H4; ΔE 2 kcal/mol

C[S:2][C:1](=O)CC(F)(F)F.[BrH:3] → C[SH:2].O=[C:1](CC(F)(F)F)[Br:3] (exchange): broken C1-S2, Br3-H4; formed C1-Br3, S2-H4; ΔE 8 kcal/mol

CSC(=O)C[C:1](F)(F)[F:2].[BrH:3] → CSC(=O)C[C:1](F)(F)[Br:3].[FH:2] (exchange): broken C1-F2, Br3-H4; formed C1-Br3, F2-H4; ΔE 7 kcal/mol